[R]C=C=O with pyrrole (addition): calculated barriers for 6 substituents R (gas phase, electronic energies; relative to separate molecules; lowest routes found; machine-learned potential, ±0.8 kcal/mol)

R = acetyl: CC(=O)C=C=O.c1cc[nH]c1 → CC(=O)CC(=O)n1cccc1

barrier, reaction energy (kcal/mol)
R = fluoro, 36.4, -45.5
R = tert-butyl, 46.7, -34.2
R = methoxy, 37.3, -43.1
R = acetyl, 49.3, -27.0
R = trifluoromethoxy, 34.8, -44.9
R = 4-pyridyl, 46.6, -30.9